Calculated reaction path (gas phase, no zero-point energy; from a machine-learned potential, ±0.7 kcal/mol)

COCCC(Cl)NC(C)=O → COCC/C=[NH+]/C(C)=O.[Cl-] (dissociation)

22
reactant, positions in Å
C 0.375 -1.977 0.201
C -0.666 -1.559 -0.813
C -1.454 -0.308 -0.462
Cl -2.336 -0.584 1.117
O 1.364 -0.966 0.310
C 2.345 -1.309 1.266
N -0.642 0.847 -0.404
C -1.169 2.091 -0.640
C -0.212 3.232 -0.407
O -2.314 2.247 -1.013
H 0.846 -2.913 -0.120
H -0.090 -2.146 1.177
H -0.185 -1.381 -1.777
H -1.372 -2.380 -0.934
H -2.255 -0.127 -1.169
H 3.095 -0.525 1.261
H 2.819 -2.260 1.010
H 1.908 -1.390 2.264
H 0.280 0.737 -0.012
H 0.740 3.052 -0.902
H -0.024 3.340 0.661
H -0.661 4.143 -0.785

22
transition state, 30.8 kcal/mol above the reactant
C 0.399 -1.956 -0.015
C -0.651 -1.693 -1.083
C -1.240 -0.331 -1.054
Cl -1.137 0.106 2.036
O 1.425 -0.980 -0.134
C 2.258 -0.991 1.023
N -0.559 0.706 -0.743
C -1.210 2.017 -0.611
C -0.447 2.960 0.245
O -2.245 2.192 -1.180
H 0.819 -2.955 -0.164
H -0.067 -1.875 0.968
H -0.222 -1.821 -2.083
H -1.457 -2.418 -0.986
H -2.270 -0.151 -1.339
H 3.026 -0.239 0.870
H 2.731 -1.970 1.136
H 1.664 -0.754 1.907
H 0.364 0.520 -0.334
H 0.573 3.059 -0.129
H -0.414 2.520 1.244
H -0.944 3.922 0.251

22
product, 20.9 kcal/mol relative to the reactant
C 0.551 -1.897 -0.147
C -0.641 -1.642 -1.043
C -1.149 -0.248 -1.061
Cl 0.155 0.333 2.458
O 1.587 -1.064 -0.613
C 2.716 -1.114 0.244
N -0.962 0.626 -0.148
C -1.560 1.959 -0.329
C -1.126 2.936 0.701
O -2.306 2.154 -1.243
H 0.836 -2.952 -0.228
H 0.320 -1.676 0.899
H -0.400 -1.905 -2.074
H -1.485 -2.279 -0.756
H -1.752 0.076 -1.906
H 3.463 -0.450 -0.180
H 3.121 -2.129 0.288
H 2.449 -0.779 1.247
H -0.425 0.446 0.844
H -0.044 3.057 0.646
H -1.324 2.534 1.694
H -1.631 3.880 0.534

Changing bonds at start, saddle and product (Å; atoms numbered as listed): C3–Cl4 1.83, 3.12, 3.80